Computed reactions, easiest found (gas phase, electronic energies; products apart; closed-shell steps only; from a machine-learned potential)

OC1BCSC1
1. BCS/C=C/O; activation energy 37.8 ± 0.4 kcal/mol   energy change 24.3 ± 0.4 kcal/mol
2. OC1=[BH-]C[SH+]C1; activation energy 43.8 ± 0.5 kcal/mol   energy change 39.2 ± 0.5 kcal/mol  (hydrogen shift)

---

C[C@H]1OC=C[C@H](P)O1
1. CC=O.O=C/C=C/P; activation energy 36.3 ± 0.6 kcal/mol   energy change 14.0 ± 0.6 kcal/mol  (retro-[4+2] cycloaddition)
2. CC(O)O/C=C\C=P; activation energy 55.0 ± 0.6 kcal/mol   energy change 4.7 ± 0.6 kcal/mol
3. C=COC(P)CC=O; activation energy 57.7 ± 0.6 kcal/mol   energy change 14.4 ± 0.6 kcal/mol
4. C[C@H]1OC[C@@H]2P[C@@H]2O1; activation energy 72.9 ± 2.1 kcal/mol   energy change 4.9 ± 0.6 kcal/mol
5. CC(=O)OC/C=C/P; activation energy 84.2 ± 0.6 kcal/mol   energy change -12.9 ± 0.6 kcal/mol

---

CC/C(=C/F)C(C)C[SiH2]N
1. CC[C@@H]1[C@H](F)[Si@H](N)C[C@H]1C; activation energy 54.4 ± 0.7 kcal/mol   energy change -20.9 ± 0.7 kcal/mol
2. CC[C@]1(CF)[C@H](C)C[Si@H]1N; activation energy 57.5 ± 0.7 kcal/mol   energy change -7.0 ± 0.7 kcal/mol
3. C=C(CC)[C@H](C)C[Si@H](N)F; activation energy 58.5 ± 0.7 kcal/mol   energy change -58.1 ± 0.7 kcal/mol
4. CC[C@]1(CF)N[SiH2]C[C@H]1C; activation energy 77.0 ± 0.7 kcal/mol   energy change -10.4 ± 0.7 kcal/mol
5. CC/C(=C/F)C(C)C.N=[SiH2]; activation energy 83.7 ± 0.7 kcal/mol   energy change 51.4 ± 0.7 kcal/mol

---

CC1=CCOC1/C(F)=C/ON
1. C[C@]12C=CO[C@H]1[C@@]2(F)CON; activation energy 56.0 ± 0.8 kcal/mol   energy change 8.0 ± 0.8 kcal/mol

---

COC(=N)C(C)(O)Br
1. COC(N)(Br)C(C)=O; activation energy 18.4 ± 0.6 kcal/mol   energy change -0.8 ± 0.6 kcal/mol
2. Br.COC(=N)C(C)=O; activation energy 33.0 ± 0.6 kcal/mol   energy change 9.9 ± 0.6 kcal/mol  (loss of hydrogen bromide)
3. CNC(=O)C(C)(O)Br; activation energy 56.8 ± 0.6 kcal/mol   energy change -19.6 ± 0.6 kcal/mol  ([1,3] shift of a group)
4. C=C(Br)C(=N)OC.O; activation energy 80.4 ± 0.6 kcal/mol   energy change 18.4 ± 0.6 kcal/mol  (loss of water)

---

C#CC(=S)[N+]1(C)[BH2-]S1
1. BN(C)SC=C=C=S; activation energy 22.9 ± 0.6 kcal/mol   energy change -17.3 ± 0.6 kcal/mol
2. BN(C)SC(=S)C#C; activation energy 29.6 ± 0.6 kcal/mol   energy change -15.9 ± 0.6 kcal/mol
3. C#CC1S[BH-]2S[N+]21C; activation energy 55.8 ± 0.6 kcal/mol   energy change -19.0 ± 0.6 kcal/mol

---

C=C(CO)OC1=CC1
1. C=C1COC2(CC2)O1; activation energy 46.1 ± 0.3 kcal/mol   energy change -40.4 ± 0.3 kcal/mol
2. OCC1=[O+][C-]2CC2C1; activation energy 59.9 ± 0.3 kcal/mol   energy change 19.1 ± 0.4 kcal/mol  (ring closure (ring of 5))
3. C=C=CO.O=C1CC1; activation energy 61.9 ± 0.3 kcal/mol   energy change 5.7 ± 0.3 kcal/mol
4. CC1(OC2=CC2)CO1; activation energy 65.0 ± 0.4 kcal/mol   energy change 4.9 ± 0.3 kcal/mol

---

CNC1NC(=S)/C1=N\O
1. C/[NH+]=C/C(=N/O)C(=N)[S-]; activation energy 9.8 ± 0.6 kcal/mol   energy change 4.2 ± 0.7 kcal/mol  (ring opening)
2. CNC1NC(S)=C1N=O; activation energy 26.7 ± 0.6 kcal/mol   energy change 26.4 ± 0.6 kcal/mol  ([1,5] hydrogen shift)
3. C/N=C/C(=N/O)C(N)=S; activation energy 27.7 ± 0.6 kcal/mol   energy change -13.4 ± 0.6 kcal/mol
4. CNC1N=C(S)/C1=N\O; activation energy 48.2 ± 0.6 kcal/mol   energy change 11.0 ± 0.6 kcal/mol  ([1,3] hydrogen shift)
5. C[NH2+]C1N=C([S-])/C1=N\O; activation energy 49.6 ± 0.7 kcal/mol   energy change 25.5 ± 0.6 kcal/mol  ([1,3] hydrogen shift)
6. CNC(C#N)NC(O)=S; activation energy 63.0 ± 2.1 kcal/mol   energy change -54.5 ± 0.6 kcal/mol